Loss of isocyanic acid, calculated (gas phase, no zero-point energy; products apart; closed-shell steps only; from a machine-learned potential, ±0.6 kcal/mol)

(barrier, reaction energy; kcal/mol)
CC=C=CC(N)=O | C#CCC.N=C=O | 60.9 | 19.5
NC(=O)CC=C=CC1CC1 | CC=C=CC1CC1.N=C=O | 86.6 | 15.9
N#COC[C@@H](CO)[C@H](Cl)CCl | C=C(CO)C(Cl)CCl.N=C=O | 35.6 | -7.5
NC(=O)CC=C=C[SiH3] | C=C/C=C/[SiH3].N=C=O | 61.1 | 5.3
C/C=C(\CNC=O)OC | C=C(CC)OC.N=C=O | 75.1 | 5.8
C=C=CCC(N)=O | C=CC=C.N=C=O | 57.8 | 2.0